Calculated reactions and barriers (gas phase, electronic energies; products apart; ±0.03 eV)

C[C@H]1CC[C@@H:1]([N:2]=[NH:3])C1=[O:4]>>CC1CC[CH:1]=C1[OH:4].[N:2]#[N:3]
broken C1–N2, N3–H5; formed O4–H5
barrier 0.39 eV, ΔE = -2.02 eV

C[C@H]1CC[C@@H:1](N=[NH:2])[C:3]1=[O:4]>>C[C@H]1CC[C:1]2=N[NH:2][O:4][C@@H:3]12
broken C1–H5; formed N2–O4, C3–H5
barrier 2.61 eV, ΔE = 1.12 eV

C[C@@H]1C(=O)[C@H:3](N=[NH:4])[CH2:2][CH2:1]1>>CC(C(=O)/[CH:3]=N\[NH2:4])[CH:1]=[CH2:2]
broken C1–H5, C2–C3; formed N4–H5
barrier 2.80 eV, ΔE = 0.25 eV

C[C@H:1]1CC[C@@H](N=N)C1=[O:2]>>C[C:1]1=C([OH:2])C(N=N)CC1
broken C1–H3; formed O2–H3
barrier 3.36 eV, ΔE = 0.11 eV